Computed reactions and their energies (gas phase, no zero-point energy; relative to separate molecules; machine-learned potential, ±0.8 kcal/mol)

C/[CH:1]=C(\Br)[CH2:2]F.C=C(C)[C:3](O)=[S:4] → C=C(C)[C@@H:3](O)[S:4][C@H:1](C)/C(Br)=[CH:2]/F (addition): broken C2–H5; formed C1–S4, H5–C3; ΔE 0.0 kcal/mol

C=C(C)[C:3](O)=[S:4].FC/[C:2](Br)=C/[CH3:1] → C=C(C)[C@:3](O)([C@:2](Br)(C=[CH2:1])CF)[SH:4] (addition): broken C1–H5; formed C2–C3, H5–S4; ΔE 2.4 kcal/mol

CC(C(O)=[S:3])=[CH2:2].FC/C(Br)=C/[CH3:1] → C/C(=C(\O)[SH:3])[CH2:2][CH2:1]/C=C(\Br)CF (addition): broken C1–H4; formed C1–C2, H4–S3; ΔE -6.8 kcal/mol

C/[CH:1]=[C:2](\Br)CF.C=C(C)C(=S)[OH:3] → C=C(C)C(=S)[O:3][C@H:1](C)[C@@H:2](Br)CF (addition): broken O3–H4; formed C1–O3, C2–H4; ΔE -14.9 kcal/mol